Addition, calculated barrier and reaction energy (electronic energies, gas phase; relative to separate molecules; closed-shell steps only; machine-learned potential, ±4 kJ/mol)

barrier, reaction energy in kJ/mol
C#C[C@H]1S[C@@H]1O.SC1CN=C1Cl>>O[C@H]1S[C@@H]1/C=C/[C@@]1(Cl)N=C[C@@H]1S  160  -163
C/C(S)=C(/O)S.C=CC(C)(Cl)Br>>CC(=S)[C@](O)(S)CC[C@](C)(Cl)Br  115  -120
C=C(S)C(C)=N.CNOC(=O)Cl>>CNOC(O)(Cl)CC(=S)C(C)=N  145  -27
C#CC(C)C=C.NCP>>C#C[C@H](C)[C@@H](C)NCP  231  -82
C=C1C=NC1S.N/N=C/C(N)=O>>C[C@]1(OC(=N)/C=N/N)C=N[C@@H]1S  180  -15
C=C(S)C(N)=O.SC1=NCNC1>>CC(S)(C(N)=O)N1CNCC1=S  111  -114